Easiest reactions found, calculated (gas phase, electronic energies; products apart)

reaction, reaction energy, barrier (eV)
CCCC([SiH3])(OC)OC -> CCCC(OC)[SiH2]OC | -1.49 ± 0.03 | 1.70 ± 0.03
CCCC([SiH3])(OC)OC -> CCCC([SiH2-])(OC)[OH+]C | 2.78 ± 0.03 | 2.80 ± 0.03
CCCC([SiH3])(OC)OC -> CCCC(=O)[SiH3].COC | 0.32 ± 0.03 | 3.21 ± 0.03
CCCC([SiH3])(OC)OC -> CCCCC(O)([SiH3])OC | -0.47 ± 0.03 | 4.41 ± 0.09